Ring closure (ring of 5): 4 computed examples (gas phase, no zero-point energy; closed-shell steps only; from a machine-learned potential)

barrier in kcal/mol
C/N=N/C(S)C(=S)N=S → C[N+]1=NC(S)/C(=N\[S-])S1: 20 ± 2
CCC1=C=CC[SiH2]C1N → CCC1=[C-][C@H]2C[SiH2][C@@H]1[NH2+]2: 29 ± 1
C=C(C=O)CC=N → [O-]/C=C1\CC=[NH+]C1: 35 ± 1
C=CNC(=C)C(N)=S → N/C([S-])=C1\CCC=[NH+]1: 55 ± 1